Isomers, calculated energies in kcal/mol (electronic energies, gas phase; best shapes found; ±0.6 kcal/mol)

COOC(=S)N[SiH2]O  0.0
COSC(=O)[SiH2]NO  41.4
COOC(=S)[SiH2]NO  90.0

C=C=CC(=O)CSC  0.0
CC#CC(=O)CSC  1.7
CC#C/C(O)=C/SC  6.9
C=C=C=C(O)CSC  20.3

C=C/C(N)=C/C(=N)NC  0.0
C=CC(=N)/C=C(\N)NC  5.0
CNC(=N)C1CC=C1N  14.4
CNC(=N)CCC=C=N  16.1
CN1C(=N)[C@H]2CC[C@]21N  18.0
CNC1=N[C@H]2C[C@@H]1[C@@H]2N  22.3
CN/C(N)=C\CC=C=N  27.8

CC1(S)CBNC1  0.0
C=C(C)CBNS  24.4
CC1(C)BN(S)C1  35.1
CC1(C)C[NH+]2S[BH-]21  36.4
CC12C[BH-]1[NH+](S)C2  67.4

CC(=O)NC(=O)NS  0.0
C/C(O)=N\C(=O)NS  8.6
C/C(O)=N\C(O)=N/S  20.3
C=C(O)/N=C(\O)NS  31.2
C/C(O)=[NH+]\C([O-])=N\S  35.6

C=C(C=P)CC(C)SC(C)=O  0.0
CC(=O)S[C@H](C)C[C@H]1[C@@H]2P[C@H]12  14.6
C[C@@H]1C=C2[C@@H](P)[C@@H]2[C@](C)(O)S1  27.3
CC(=O)S[C@H](C)CC1=C[C@@H]1P  34.2
C[C@@H]1C[C@@]2(C=C2P)O[C@@H](C)S1  37.9